Computed reactions and their energies (gas phase, electronic energies; products apart; closed-shell steps only; from a machine-learned potential, ±0.6 kcal/mol)

From C=C(CS)C(C)CC

| product | reaction energy (kcal/mol) |
|---|---|
| CC[C@H](C)[C@]1(C)CS1 | -6 |
| C=CC(C)CC.C=S | 28 |
| CC[C@H]1C[C@]1(C)CS | 5 |
| C[C@H]1CC[C@@]1(C)CS | 3 |
| C[C@H]1CCC[C@@H]1CS | -15 |

From C=C(C)C#CC1(C)CN1

| product | reaction energy (kcal/mol) |
|---|---|
| C=[NH+][C-](C)C#CC(=C)C | 12 |
| CC(C)=C=C1N2CC12C | 24 |
| C=C(C)C#C/C(C)=N/C | -10 |
| C=C(C)C=C=C(C)C=N | -21 |

From O[C@H]1C[C@@H]1[C@H](F)Br

| product | reaction energy (kcal/mol) |
|---|---|
| F.O[C]C/C=C/Br | 50 |
| C[C@@H](C=O)[C@H](F)Br | -17 |
| O=CCCC(F)Br | -19 |
| F.OC1C/C1=C\Br | 26 |
| OC(/C=C\Br)CF | -6 |
| O[C@H]1C[C@@H](Br)[C@@H]1F | -7 |

From CC(=S)NC(C)P

| product | reaction energy (kcal/mol) |
|---|---|
| C/C(S)=N\C(C)P | 11 |
| CC(=N)S.CC=P | 28 |
| C[C@H]1N[C@@H](C)PS1 | -15 |
| C[C@H]1N[C@@](C)(S)P1 | 16 |
| C.CC(P)N=C=S | 13 |
| C.CC(=S)/N=C/P | 27 |

From C/C(N)=C(/C)C(C)(S)CS

| product | reaction energy (kcal/mol) |
|---|---|
| C[C@H]1[C@@](C)(S)CS[C@]1(C)N | -20 |
| C=C(N)[C@H](C)[C@@](C)(S)CS | -4 |
| C[C@H](N)[C@@]1(C)SC[C@@]1(C)S | -7 |
| C/C(N)=C(/C)C(C)S.C=S | 22 |
| C[C@H]1N[C@]1(C)[C@](C)(S)CS | 9 |

From CC1=NC(C)(C)[C@H](C)[C@H]1O

| product | reaction energy (kcal/mol) |
|---|---|
| CC1=CC(C)=NC1(C)C.O | 5 |
| C[C@@H]1[C@H]2O[C@@]2(C)NC1(C)C | 19 |
| C=C1NC(C)(C)[C@H](C)[C@H]1O | 7 |
| CCC(C)(C)/N=C(/C)C=O | 20 |
| C/C=N/C(C)(C)C(C)C=O | 16 |
| C=C=NC(C)(C)C(C)CO | 33 |
| CC(=N)C(O)C(C)=C(C)C | 17 |
| CC/C(O)=C(/C)N=C(C)C | 18 |